Computed reactions, easiest found (gas phase, electronic energies; relative to separate molecules; machine-learned potential, ±4 kJ/mol)

CC(C)C1=NNO1.C[C@H]1N[Si@@]1(C)Cl

| product | barrier (kJ/mol) | reaction energy (kJ/mol) | kind |
|---|---|---|---|
| CC(C)C(=O)N1N[C@@H](C)N[Si@@]1(C)Cl | 25 | -522 |  |